Calculated relative energies of isomers, eV (electronic energies, gas phase; best shapes found)

isomer,energy
CNC(C)(O)NC,0.00
CNC(O)N(C)C,0.37 ± 0.02
CNC(C)N(C)O,1.71 ± 0.02
CNC(C)[NH+](C)[O-],2.35 ± 0.02

---

isomer,energy
OC1(Br)NCCO1,0.00
O=CN(O)CCBr,1.19 ± 0.02
ON1CCOC1Br,1.65 ± 0.02
O/N=C/OCCBr,1.76 ± 0.02
CCOC(Br)N=O,2.69 ± 0.02

---

isomer,energy
N/N=C\C(=O)O,0.00
N=NCC(=O)O,0.48 ± 0.02
OC1(O)C=NN1,1.62 ± 0.02
N[NH+]=C=C([O-])O,1.74 ± 0.02
NN=C=C(O)O,2.23 ± 0.02

---

isomer,energy
C=NC/C(=C/C)CCl,0.00
C=NC/C(=C\C)CCl,0.01 ± 0.02
C=C/C(=C/Cl)CNC,0.18 ± 0.02
C=CC1(CCl)CN1C,0.66 ± 0.02

---

isomer,energy
C=C(C)C(C)(Cl)C(=O)F,0.00
CC1=C(C)[C@@H](Cl)O[C@H]1F,0.03 ± 0.03
CC1=CO[C@@H](F)[C@@]1(C)Cl,0.27 ± 0.03
C/C(C=O)=C(\Cl)C(C)F,0.54 ± 0.03
C/C(C=O)=C(\C)C(F)Cl,0.61 ± 0.03
C[C@H]1C=[O+][C-](F)[C@@]1(C)Cl,2.49 ± 0.03

---

isomer,energy
C/C=C(\CO)C(C)=O,0.00
C=C(O)/C(=C/C)CO,0.58 ± 0.01
C/C=C1\COC1(C)O,0.75 ± 0.01
CC[C@@]12CO[C@]1(C)O2,1.44 ± 0.01

---

isomer,energy
N[C@@]12CC[C@@](F)(C[C@@H]1O)C2,0.00
C[C@]1(F)CC[C@](N)(C=O)C1,0.11 ± 0.03
N[C@@H]1CC[C@@](F)(CC=O)C1,0.33 ± 0.03
N=C1CCC(F)(CCO)C1,0.39 ± 0.03

---

isomer,energy
C=Cn1nn[nH]c1=O,0.00
C=Cn1nnnc1O,0.43 ± 0.02
CC1N2N=NC(=O)N12,1.91 ± 0.03

---

isomer,energy
NN(C=O)C(F)(F)F,0.00
N/N=C/OC(F)(F)F,0.61 ± 0.02
N=NCOC(F)(F)F,0.85 ± 0.02
[NH3+]/N=[C-]/OC(F)(F)F,2.57 ± 0.03

---

isomer,energy
CC1CN=NN1CO,0.00
C/C(CN=N)=N\CO,0.51 ± 0.02
C/C(CN=N)=N/CO,0.56 ± 0.02
CC(CN=N)N1CO1,2.43 ± 0.02